Calculated start, saddle point and product (gas phase, no zero-point energy; ±3 kJ/mol)

C[C@]12CN1C[C@@H](F)C2=O → CC1=NCC(F)C(=O)C1

Start (Å)
C 1.64 -1.38 0.39
C 0.60 -0.32 0.21
C 0.07 0.48 1.36
N -0.78 -0.52 0.72
C -1.71 0.08 -0.26
C -0.92 0.93 -1.23
F -0.94 2.28 -0.88
C 0.51 0.40 -1.09
O 1.37 0.48 -1.93
H 2.63 -0.95 0.24
H 1.58 -1.80 1.40
H 1.50 -2.18 -0.33
H -0.17 1.53 1.20
H 0.42 0.21 2.34
H -2.48 0.66 0.26
H -2.19 -0.74 -0.79
H -1.26 0.86 -2.26

Saddle point (Å), 255 kJ/mol above the start
C 1.67 -1.28 0.40
C 0.48 -0.35 0.36
C 0.54 0.78 1.31
N -0.78 -1.04 0.36
C -1.80 -0.15 -0.17
C -1.11 0.70 -1.24
F -1.36 2.05 -1.09
C 0.37 0.42 -0.99
O 1.28 0.72 -1.71
H 2.60 -0.72 0.26
H 1.71 -1.79 1.37
H 1.59 -2.03 -0.39
H 1.16 1.64 1.07
H -0.25 0.92 2.04
H -2.22 0.50 0.60
H -2.62 -0.75 -0.57
H -1.38 0.42 -2.25

Product (Å), -81 kJ/mol from the start
C 1.33 -1.68 1.13
C 0.40 -0.71 0.47
C 1.01 0.62 0.08
N -0.82 -1.04 0.30
C -1.74 -0.10 -0.32
C -1.07 0.88 -1.28
F -1.99 1.76 -1.78
C 0.03 1.59 -0.53
O 0.09 2.79 -0.39
H 2.21 -1.85 0.51
H 1.68 -1.27 2.08
H 0.82 -2.62 1.31
H 1.81 0.44 -0.65
H 1.49 1.09 0.94
H -2.25 0.46 0.46
H -2.50 -0.66 -0.86
H -0.62 0.33 -2.11

Changing bonds at start, saddle and product (Å; atoms numbered as listed): C2-C8 1.49, 1.56, 2.53; C3-N4 1.46, 2.44, 2.49; C3-C8 2.49, 2.34, 1.51


CC(=O)OP(=O)([O-])O.F → CC(=O)OP([O-])(O)(O)F (addition)

Start (Å)
C -1.66 -1.49 1.01
C -0.83 -0.91 -0.11
O -0.71 -1.46 -1.19
O -0.27 0.23 0.24
P 0.52 1.23 -0.89
O -0.51 1.74 -1.80
O 1.35 2.11 -0.05
O 1.48 0.16 -1.59
H -2.52 -0.84 1.18
H -1.07 -1.50 1.92
H -1.99 -2.49 0.75
H 2.38 1.86 1.05
H 0.91 -0.51 -1.98
F 3.03 1.75 1.76

Saddle point (Å), 179 kJ/mol above the start
C -1.60 -1.36 1.32
C -0.69 -0.99 0.18
O -0.53 -1.68 -0.79
O -0.10 0.18 0.42
P 0.72 1.03 -0.75
O -0.36 1.31 -1.74
O 1.10 2.47 -0.18
O 1.79 0.21 -1.61
H -2.40 -0.62 1.40
H -1.04 -1.34 2.26
H -2.02 -2.34 1.15
H 1.80 2.25 0.46
H 1.31 0.11 -2.45
F 2.17 0.63 0.61

Product (Å), 156 kJ/mol from the start
C -1.66 -0.77 0.87
C -0.52 -1.51 0.22
O -0.60 -2.65 -0.15
O 0.67 -0.87 0.21
P 0.88 0.64 -0.48
O -0.39 0.69 -1.29
O 0.57 1.92 0.48
O 1.93 0.78 -1.71
H -1.85 0.13 0.29
H -1.36 -0.47 1.87
H -2.53 -1.42 0.92
H 1.33 2.02 1.08
H 1.32 0.84 -2.46
F 2.35 0.53 0.44

Bond lengths, start to saddle to product (Å; atoms in order): H12-F14 0.97, 1.67, 1.91; P5-F14 3.68, 2.02, 1.73; O7-H12 1.52, 0.97, 0.96


CCC(C)(S)NN → CCC(C)([S-])[NH2+]N ([1,3] hydrogen shift)

Start (Å)
C -1.29 -1.10 -1.04
C -1.25 -0.30 0.26
C 0.11 0.27 0.66
C 1.16 -0.82 0.87
S -0.06 1.09 2.29
N 0.53 1.33 -0.26
N 1.12 0.81 -1.46
H -0.59 -1.93 -1.02
H -1.04 -0.48 -1.90
H -2.29 -1.51 -1.19
H -1.95 0.53 0.19
H -1.59 -0.94 1.08
H 1.40 -1.27 -0.09
H 0.78 -1.59 1.53
H 2.07 -0.40 1.30
H -1.04 1.92 1.93
H 1.20 1.92 0.23
H 2.13 0.76 -1.38
H 0.90 1.46 -2.20

Saddle point (Å), 125 kJ/mol above the start
C -1.02 -1.33 -1.02
C -1.18 -0.37 0.16
C 0.11 0.13 0.82
C 1.20 -0.91 0.90
S -0.25 1.02 2.37
N 0.61 1.38 0.09
N 0.63 1.34 -1.36
H -0.56 -2.26 -0.71
H -0.42 -0.91 -1.83
H -2.01 -1.57 -1.42
H -1.79 0.49 -0.10
H -1.73 -0.88 0.96
H 1.53 -1.21 -0.09
H 0.83 -1.79 1.42
H 2.05 -0.52 1.47
H -0.01 2.01 1.02
H 1.57 1.50 0.40
H 1.05 2.22 -1.65
H -0.34 1.39 -1.65

Product (Å), 86 kJ/mol from the start
C -1.13 -1.28 -0.95
C -1.22 -0.32 0.23
C 0.09 0.13 0.90
C 1.20 -0.91 0.83
S -0.16 0.85 2.51
N 0.61 1.38 0.13
N 0.87 1.27 -1.29
H -0.68 -2.23 -0.65
H -0.54 -0.90 -1.79
H -2.13 -1.50 -1.33
H -1.80 0.57 -0.03
H -1.79 -0.80 1.03
H 1.47 -1.16 -0.20
H 0.85 -1.81 1.34
H 2.07 -0.55 1.37
H -0.07 2.10 0.41
H 1.47 1.61 0.62
H 1.19 2.18 -1.61
H -0.03 1.10 -1.73

Bond lengths, start to saddle to product (Å; atoms in order): S5-H16 1.34, 1.69, 2.44; N6-H16 2.76, 1.28, 1.03